Easiest reactions found, calculated (gas phase, electronic energies; reactants and products apart; closed-shell steps only; from a machine-learned potential)

Reactions of NN/C=C(\N)O.S=C/C(Br)=C/Cl

| product | barrier (kJ/mol) | reaction energy (kJ/mol) |
|---|---|---|
| NN[C@@H]1[C@@H](Cl)C(Br)=CS[C@@]1(N)O | 25 ± 4 | -185 ± 4 |
| NN/C=C(/O)NC(Cl)/C(Br)=C\S | 50 ± 4 | -68 ± 4 |
| N=C(O)/C=N/N.S/C=C(/Br)CCl | 57 ± 4 | -92 ± 4 |

---

Reactions of C/C(=N/N)C(Cl)Cl

| product | barrier (kJ/mol) | reaction energy (kJ/mol) |
|---|---|---|
| C/C(=C/Cl)N=N.Cl | 142 ± 2 | +80 ± 2 |
| C=C(NN)C(Cl)Cl | 289 ± 2 | +43 ± 2 |
| CC(N=N)C(Cl)Cl | 302 ± 2 | +26 ± 2 |
| C/C(=[NH+]/[NH-])C(Cl)Cl | 304 ± 2 | +93 ± 2 |
| CC(N=N)=C(Cl)Cl.[H][H] | 314 ± 2 | +170 ± 2 |
| CC#[N+][NH-].ClCCl | 330 ± 2 | +194 ± 2 |
| CC(Cl)/C(Cl)=N/N | 348 ± 2 | -35 ± 2 |

---

Reactions of OPCSC1=CSCO1

| product | barrier (kJ/mol) | reaction energy (kJ/mol) |
|---|---|---|
| C=PO.S=C1CSCO1 | 137 ± 3 | +36 ± 3 |
| C1OC2(CS1)OPCS2 | 168 ± 3 | -65 ± 3 |
| OPCSC1[C]SCO1 | 256 ± 3 | +173 ± 3 |
| O.P=CSC1=CSCO1 | 258 ± 3 | +127 ± 3 |
| C=PO.SC1=CSCO1 | 279 ± 3 | +90 ± 3 |
| OPCSC1C=[S+][CH-]O1 | 290 ± 3 | +158 ± 3 |

---

Reactions of CC(C)(Cl)C(S)OCO

| product | barrier (kJ/mol) | reaction energy (kJ/mol) |
|---|---|---|
| CC(C)(Cl)C=S.OCO | 173 ± 3 | +65 ± 3 |
| C=O.CC(C)(Cl)C(O)S | 208 ± 3 | +64 ± 3 |
| C=C(C)C(S)OCO.Cl | 221 ± 3 | +90 ± 3 |
| CC(C)Cl.OCOC=S | 351 ± 3 | +43 ± 3 |

---

Reactions of [O-]C1=NC2=N[S+]12

| product | barrier (kJ/mol) | reaction energy (kJ/mol) |
|---|---|---|
| O=C=NC1=NS1 | 33 ± 2 | -91 ± 2 |
| N#C/N=C1/OS1 | 61 ± 2 | -14 ± 2 |
| N#CN1SC1=O | 119 ± 9 | -53 ± 2 |

---

Reactions of BOC(=C=C=O)CC

| product | barrier (kJ/mol) | reaction energy (kJ/mol) |
|---|---|---|
| CCC1=C(C#[O+])[BH2-]O1 | 26 ± 2 | -24 ± 2 |
| B=O.CCC#CC=O | 156 ± 2 | +2 ± 2 |
| BO.CC=C=C=C=O | 295 ± 2 | +103 ± 2 |
| BOC#CC=O.C=C | 298 ± 2 | +200 ± 2 |

---

Reactions of CCC(CN)N(C)C(C)=N

| product | barrier (kJ/mol) | reaction energy (kJ/mol) |
|---|---|---|
| C=C(N)N(C)C(CC)CN | 260 ± 3 | +38 ± 3 |
| C/N=C\CN.CCC(C)=N | 433 ± 3 | +102 ± 3 |
| C.CCC(CN)N(C)C#N | 436 ± 3 | +57 ± 3 |
| C=N.CCCN(C)C(C)=N | 448 ± 3 | +88 ± 3 |

---

Reactions of C=N[Si@@H]1CCC[C@](C)(F)C1=N

| product | barrier (kJ/mol) | reaction energy (kJ/mol) |
|---|---|---|
| C=N[SiH]1CCCC(=C)C1=N.F | 241 ± 3 | +71 ± 3 |
| C=N[Si@@H]1CCC[C@](C)(F)[C]N1 | 242 ± 3 | +102 ± 3 |
| C=N[Si@@]12CCC[C@](C)(F)[C@@H]1N2 | 324 ± 9 | +8 ± 3 |
| C=N[SiH2]CCCC(C)(F)C#N | 334 ± 3 | +47 ± 3 |
| C[C@]1(F)CCC[Si@H]2NCN=C21 | 340 ± 3 | -54 ± 3 |